Calculated reactions, lowest barriers found (gas phase, electronic energies; products apart)

**C=CC(CO)OC(C)=N**

| product | reaction energy (kcal/mol) | barrier (kcal/mol) | kind |
|---|---|---|---|
| CC(=O)NC/C=C/CO | -13 ± 1 | 41 ± 1 | [3,3] sigmatropic shift |
| C=C[C@@H]1CO[C@@](C)(N)O1 | -3 ± 1 | 43 ± 1 |  |
| C/C=C/OC(C)=N.C=O | 20 ± 1 | 48 ± 1 | loss of formaldehyde |
| C=CC(=C)OC(C)=N.O | 11 ± 1 | 64 ± 1 | loss of water |
| C=CC(O)CO.CC#N | 11 ± 1 | 66 ± 1 |  |
| CC(=N)OC1CCOC1 | -8 ± 1 | 76 ± 1 |  |
| C.C=CC1COC(=N)O1 | 7 ± 1 | 97 ± 1 | loss of methane |

**COC(=O)/C=C/P**

| product | reaction energy (kcal/mol) | barrier (kcal/mol) | kind |
|---|---|---|---|
| COC(=O)C1CP1 | -5 ± 1 | 47 ± 2 |  |
| CO/C(O)=C/C=P | 18 ± 1 | 68 ± 1 | [1,5] hydrogen shift |
| COC(O)=C=CP | 43 ± 1 | 76 ± 1 | [1,3] hydrogen shift |

**CS(=O)/C=C/P**

| product | reaction energy (kcal/mol) | barrier (kcal/mol) | kind |
|---|---|---|---|
| C[S+](O)/[C-]=C/P | 38 ± 1 | 50 ± 1 | [1,3] hydrogen shift |
| [CH2-][S+](O)/C=C/P | 29 ± 1 | 51 ± 1 | [1,3] hydrogen shift |
| C[S+](O)/C=C/[PH-] | 17 ± 1 | 52 ± 1 | [1,5] hydrogen shift |

**CP(C)/C=C/P**

| product | reaction energy (kcal/mol) | barrier (kcal/mol) | kind |
|---|---|---|---|
| CP(C)C1CP1 | -6 ± 1 | 50 ± 2 |  |
| CP(C)CC=P | -2 ± 1 | 59 ± 1 | [1,3] hydrogen shift |
| C.C/P=C/C=P | 18 ± 1 | 82 ± 1 | loss of methane |